[1,5] hydrogen shift, calculated barrier and reaction energy (gas phase, electronic energies; closed-shell steps only; from a machine-learned potential, ±0.6 kcal/mol)

(barrier, reaction energy; kcal/mol)
CC1=NC(=O)CC1C | CC1=C(C)N=C(O)C1 | 97.3 | 7.0
CC1=C(Br)C(N)CC=N1 | CC1=NCCC(N)=C1Br | 39.2 | -10.0
CC1=C(C(F)=S)S1 | C=C1S/C1=C(/F)S | 54.2 | 2.4
CC(=N)PC(C)=O | C=C([O-])PC(C)=[NH2+] | 31.8 | 30.5
CN=C=C(C)/C=C(/C)S | C/N=C\C(C)=C/C(C)=S | 21.9 | -6.0
CC#C/C(C)=N\O | CC=C=C(C)N=O | 36.1 | 15.8
C/C(=N/O)c1ccco1 | C/C(N=O)=C1/CC=CO1 | 42.9 | 26.6